Calculated start, saddle point and product (gas phase, no zero-point energy; ±0.02 eV)

OCCc1ccn[nH]1 → C=O.Cc1ccn[nH]1 (loss of formaldehyde)

Reactant (Å):
C -1.680 -0.100 0.207
C -0.349 0.071 0.532
N -0.185 1.406 0.692
N -1.314 2.116 0.514
C -2.227 1.198 0.215
C 0.789 -0.888 0.602
C 1.383 -1.153 -0.778
O 1.921 0.022 -1.357
H -2.174 -1.034 0.007
H 0.661 1.883 0.945
H -3.241 1.500 0.022
H 1.574 -0.492 1.248
H 0.451 -1.829 1.036
H 2.209 -1.856 -0.700
H 0.622 -1.592 -1.429
H 1.190 0.601 -1.582

Transition state (Å), 3.60 eV above it:
C -2.091 0.480 -0.081
C -0.736 0.569 0.254
N -0.566 1.856 0.672
N -1.686 2.589 0.638
C -2.618 1.748 0.181
C 0.312 -0.377 0.200
C 2.593 -2.208 -0.467
O 2.283 -1.218 -1.280
H -2.601 -0.391 -0.452
H 0.287 2.282 0.984
H -3.629 2.096 0.064
H 1.235 -0.178 0.728
H 0.044 -1.418 0.064
H 3.510 -2.133 0.100
H 1.923 -3.049 -0.355
H 1.369 -0.797 -1.077

Product (Å), at 0.77 eV:
C -2.422 0.545 0.033
C -1.056 0.700 0.133
N -0.860 2.017 0.378
N -1.998 2.734 0.443
C -2.952 1.836 0.233
C 0.068 -0.271 0.038
C 3.677 -2.605 -0.421
O 3.109 -1.548 -0.522
H -2.952 -0.370 -0.159
H 0.019 2.487 0.496
H -3.982 2.148 0.234
H 0.515 -0.462 1.014
H -0.293 -1.217 -0.356
H 4.746 -2.664 -0.168
H 3.153 -3.559 -0.578
H 0.857 0.084 -0.621

Changing bonds at start, saddle and product (Å; atoms numbered as listed): C6–C7 1.53, 3.00, 4.32; O8–H16 0.96, 1.03, 2.78; C6–H16 2.67, 1.71, 1.09


CN(C)N(C)[SiH](C)O → CN([NH+](C)C)[Si-](C)O ([1,3] hydrogen shift)

Reactant (Å):
C 0.174 -1.504 1.627
N -0.158 -0.138 1.253
C -1.357 0.328 1.931
N -0.255 0.026 -0.157
C -1.193 -0.794 -0.891
Si 1.034 1.005 -0.700
C 0.925 1.196 -2.539
O 2.524 0.369 -0.397
H 0.403 -1.525 2.692
H -0.645 -2.211 1.441
H 1.050 -1.822 1.067
H -2.240 -0.283 1.706
H -1.186 0.294 3.005
H -1.551 1.356 1.634
H -2.222 -0.630 -0.561
H -0.974 -1.863 -0.816
H -1.137 -0.518 -1.941
H 0.953 2.295 0.013
H -0.032 1.617 -2.846
H 1.715 1.863 -2.884
H 1.058 0.239 -3.043
H 2.814 0.416 0.512

Transition state (Å), 2.42 eV above it:
C 0.219 -1.082 1.880
N -0.297 0.083 1.159
C -1.577 0.572 1.668
N -0.276 -0.028 -0.271
C -0.851 -1.234 -0.816
Si 1.199 0.922 -0.726
C 0.763 1.555 -2.440
O 2.444 -0.138 -1.146
H 0.312 -0.830 2.934
H -0.446 -1.937 1.767
H 1.197 -1.324 1.468
H -2.375 -0.133 1.434
H -1.508 0.696 2.748
H -1.780 1.526 1.191
H -1.894 -1.369 -0.514
H -0.294 -2.143 -0.568
H -0.835 -1.126 -1.899
H 0.580 0.953 1.076
H -0.162 2.131 -2.437
H 1.562 2.187 -2.829
H 0.650 0.715 -3.132
H 3.074 -0.284 -0.441

Product (Å), at 2.29 eV:
C 0.238 -1.041 1.822
N -0.343 0.173 1.201
C -1.682 0.494 1.727
N -0.307 0.210 -0.245
C -0.776 -1.027 -0.840
Si 1.304 1.009 -0.708
C 0.846 1.411 -2.501
O 2.282 -0.378 -0.964
H 0.347 -0.864 2.889
H -0.424 -1.883 1.649
H 1.203 -1.216 1.355
H -2.379 -0.274 1.403
H -1.643 0.525 2.814
H -1.972 1.456 1.319
H -1.784 -1.296 -0.506
H -0.104 -1.877 -0.684
H -0.829 -0.846 -1.910
H 0.319 0.964 1.388
H -0.017 2.077 -2.559
H 1.686 1.911 -2.986
H 0.634 0.507 -3.079
H 3.103 -0.322 -0.479

Bond lengths, start to saddle to product (Å; atoms in order): Si6–H18 1.48, 1.91, 2.32; N2–H18 2.95, 1.24, 1.05


CCC(Cl)(CC)NC → CCC(CC)=[NH+]C.[Cl-] (dissociation)

Reactant (Å):
C 1.890 -0.703 -1.692
C 1.125 0.431 -1.027
C 0.418 0.067 0.272
Cl 1.815 -0.270 1.523
C -0.336 1.245 0.878
C -1.565 1.656 0.073
N -0.393 -1.071 0.111
C -1.112 -1.563 1.275
H 2.442 -0.325 -2.550
H 1.223 -1.482 -2.063
H 2.604 -1.150 -1.001
H 1.801 1.256 -0.810
H 0.360 0.801 -1.711
H -0.626 0.988 1.896
H 0.365 2.076 0.958
H -1.300 2.000 -0.924
H -2.256 0.823 -0.038
H -2.083 2.468 0.579
H 0.121 -1.815 -0.337
H -1.575 -2.512 1.019
H -0.457 -1.706 2.138
H -1.904 -0.869 1.549

Transition state (Å), 0.66 eV above it:
C 1.717 -0.671 -1.797
C 1.126 0.503 -1.040
C 0.136 0.166 0.020
Cl 2.467 -0.955 1.652
C -0.582 1.281 0.697
C -1.884 1.631 -0.031
N -0.085 -1.061 0.322
C -0.832 -1.545 1.473
H 2.392 -0.306 -2.568
H 0.948 -1.269 -2.287
H 2.299 -1.291 -1.113
H 1.917 1.033 -0.504
H 0.648 1.224 -1.708
H -0.772 1.024 1.736
H 0.087 2.140 0.695
H -1.690 1.911 -1.065
H -2.576 0.792 -0.031
H -2.367 2.472 0.460
H 0.602 -1.717 -0.036
H -1.142 -2.566 1.273
H -0.146 -1.521 2.320
H -1.707 -0.928 1.645

Product (Å), at 0.28 eV:
C 1.595 -0.444 -1.833
C 1.219 0.692 -0.892
C 0.243 0.347 0.195
Cl 2.155 -2.925 0.655
C -0.744 1.402 0.590
C -1.995 1.309 -0.287
N 0.264 -0.814 0.729
C -0.604 -1.298 1.790
H 2.270 -0.066 -2.598
H 0.710 -0.842 -2.328
H 2.089 -1.259 -1.307
H 2.111 1.081 -0.389
H 0.799 1.533 -1.446
H -1.008 1.321 1.642
H -0.269 2.372 0.444
H -1.738 1.384 -1.344
H -2.507 0.360 -0.135
H -2.685 2.115 -0.048
H 1.050 -1.581 0.514
H -0.894 -2.312 1.526
H -0.026 -1.351 2.709
H -1.481 -0.676 1.922

Bond lengths, start to saddle to product (Å; atoms in order): C3–Cl4 1.90, 3.06, 3.82